Calculated reactions, lowest barriers found (gas phase, electronic energies; reactants and products apart; closed-shell steps only)

Start: CSC=C=O.O=c1nc(F)on1Cl
→ CS[C@@H]1C(=O)N2C(=O)N(Cl)O[C@@]12F: barrier 0.76 ± 0.04 eV   ΔE = -0.93 ± 0.04 eV  ([2+2] cycloaddition)

* * *

Start: CC1=C(CCF)CCC1
→ C=CC1=C(C)CCC1.F: barrier 2.67 ± 0.03 eV   ΔE = 0.37 ± 0.03 eV  (loss of hydrogen fluoride)
→ C=C1CCCC1=C.CF: barrier 3.56 ± 0.09 eV   ΔE = 1.21 ± 0.03 eV  (loss of fluoromethane)

* * *

Start: O[C@@H]1OCS[C@H]1SCS
→ C=S.O[C@@H]1OCS[C@H]1S: barrier 1.95 ± 0.03 eV   ΔE = 1.16 ± 0.03 eV
→ O=CC(SCO)SCS: barrier 2.03 ± 0.03 eV   ΔE = 0.37 ± 0.03 eV
→ O.SCSC1=COCS1: barrier 2.97 ± 0.03 eV   ΔE = 0.74 ± 0.03 eV  (loss of water)
→ O/C(=C\SCS)OCS: barrier 3.15 ± 0.09 eV   ΔE = 0.55 ± 0.03 eV
→ O[C@@H]1OCSS[C@H]1CS: barrier 3.54 ± 0.03 eV   ΔE = -0.32 ± 0.03 eV
→ O=COCSCSCS: barrier 3.61 ± 0.03 eV   ΔE = 0.00 ± 0.03 eV
→ O=C1OCSC1SCS.[H][H]: barrier 3.88 ± 0.03 eV   ΔE = 0.58 ± 0.03 eV  (loss of hydrogen)

* * *

Start: C/C=C/SSC.N/C=C(\F)PF
→ CC[C@@H](SSC)[C@H](N)/C(F)=P/F: barrier 1.48 ± 0.04 eV   ΔE = -0.74 ± 0.04 eV  (addition)
→ CSSC[C@@H](C)[C@](F)(C=N)PF: barrier 1.53 ± 0.04 eV   ΔE = -0.74 ± 0.04 eV  (addition)
→ CS.C[C@@H](C=S)[C@](F)(C=N)PF: barrier 1.65 ± 0.04 eV   ΔE = 0.46 ± 0.04 eV
→ CSSC[C@@H](C)[C@@](F)(C=N)PF: barrier 1.67 ± 0.04 eV   ΔE = -0.75 ± 0.04 eV  (addition)

* * *

Start: C=C(O)C(N)NN
→ C=C(O)C([NH3+])[N-]N: barrier 2.61 ± 0.02 eV   ΔE = 2.51 ± 0.02 eV  ([1,3] hydrogen shift)
→ C=C(O)/C=N/N.N: barrier 2.67 ± 0.02 eV   ΔE = 0.11 ± 0.02 eV  (loss of ammonia)
→ C=C(O)C=N.NN: barrier 2.69 ± 0.02 eV   ΔE = 0.63 ± 0.02 eV
→ CC(=O)C(N)NN: barrier 2.72 ± 0.02 eV   ΔE = -0.47 ± 0.02 eV  ([1,3] hydrogen shift)
→ CC(=O)C=N.NN: barrier 3.00 ± 0.02 eV   ΔE = 0.46 ± 0.02 eV
→ C[C@@]1(O)NN[C@@H]1N: barrier 3.08 ± 0.02 eV   ΔE = 0.04 ± 0.02 eV
→ C=C(O)[C-](N)N[NH3+]: barrier 3.12 ± 0.02 eV   ΔE = 2.81 ± 0.02 eV  ([1,3] hydrogen shift)

* * *

Start: CC1C=C(O)N1C
→ C/C=C/C(O)=N/C: barrier 1.13 ± 0.02 eV   ΔE = -1.02 ± 0.02 eV  (ring opening)
→ C/C=C\C(O)=N\C: barrier 1.33 ± 0.02 eV   ΔE = -0.89 ± 0.02 eV  (ring opening)
→ CNC(C)C=C=O: barrier 2.20 ± 0.02 eV   ΔE = -0.53 ± 0.02 eV